Lowest calculated barriers found (gas phase, no zero-point energy; reactants and products apart)

**CN1CCC12CN2**
→ CN1CCC1C=N: activation energy 53.0 ± 0.5 kcal/mol, energy change -16.0 ± 0.5 kcal/mol
→ CNCCC1=NC1: activation energy 57.3 ± 0.6 kcal/mol, energy change -0.6 ± 0.5 kcal/mol
→ C/N=C1\CN1.C=C: activation energy 75.5 ± 0.5 kcal/mol, energy change 21.8 ± 0.5 kcal/mol  (retro-[2+2] cycloaddition)
→ C=NC1CCN1C: activation energy 75.7 ± 0.5 kcal/mol, energy change -8.9 ± 0.5 kcal/mol
→ CCN(C)C1=NC1: activation energy 89.6 ± 0.5 kcal/mol, energy change -6.5 ± 0.5 kcal/mol

* * *

**CC1=C(C)C1=S.CC1=C(C)SOSO1**
→ C=C1C(=S)[C@@]1(C)[C@]1(C)SOSO[C@H]1C: activation energy 40.3 ± 1.0 kcal/mol, energy change -8.6 ± 1.0 kcal/mol  (addition)
→ C=C1SOSOC1(C)SC1C(C)=C1C: activation energy 45.7 ± 1.0 kcal/mol, energy change -3.9 ± 1.0 kcal/mol  (addition)